Computed reactions and their energies (gas phase, no zero-point energy; products apart; machine-learned potential, ±0.7 kcal/mol)

CC(C)[NH:1][C:2](=O)[CH:3](Cl)C=[O:4]>>CC(C)[N:1]=[C:2]=O.Cl/[CH:3]=C\[OH:4]
broken N1–H5, C2–C3; formed O4–H5
ΔE 21.9 kcal/mol

CC(C)NC(=[O:1])[CH:2](Cl)C=O>>CC(C)N/C([OH:1])=[C:2](\Cl)C=O
broken C2–H3; formed O1–H3
ΔE 1.1 kcal/mol

CC(C)[NH:1]C(C(Cl)[CH:3]=[O:4])=[O:2]>>CC(C)/[N:1]=C1/[C@H](Cl)[C@H:3]([OH:4])[O:2]1
broken N1–H5; formed O2–C3, O4–H5
ΔE 24.4 kcal/mol

CC(C)NC(=O)[CH:1](Cl)C=[O:2]>>CC(C)NC(=O)/[C:1](Cl)=C\[OH:2]
broken C1–H3; formed O2–H3
ΔE -5.0 kcal/mol

CC(C)[NH:1][C:2](=O)[CH:3](Cl)C=O>>CC(C)[N:1]=[C:2]=O.O=C[CH2:3]Cl
broken N1–H4, C2–C3; formed C3–H4
ΔE 17.9 kcal/mol